Loss of methane, calculated (gas phase, no zero-point energy; products apart; closed-shell steps only; from a machine-learned potential)

reaction energy, barrier in kcal/mol
- CC(C[SiH3])NCCCO → C.OCCC/N=C/C[SiH3]: 11.8 ± 0.6, 84.7 ± 2.1
- C/C(=C\N)CC(C)S → C.C/C(=C\N)CC=S: 19.8 ± 0.6, 90.6 ± 2.1
- C=C(C)C(N)/C=C\C(C)=O → C.C=C(C)/C(N)=C\C=C=O: 18.4 ± 0.7, 80.2 ± 0.8
- CP(C)C(C)(O)F → C.CP(C)C(=O)F: 2.0 ± 0.5, 86.2 ± 0.5
- COC/C=C/N(C)CS → C.CN(/C=C/C=O)CS: -8.7 ± 0.6, 89.3 ± 2.1